Lowest calculated barriers found (electronic energies, gas phase; reactants and products apart; closed-shell steps only; machine-learned potential)

# C#C/C(C)=N\O.O=C1OC=C2ONN12
1. CC1=C=C[C@H]2OC(=O)N3NO[C@]23N1O; Ea = 109 ± 4 kJ/mol, reaction energy -140 ± 4 kJ/mol
2. C#C[C@](C)(N=O)[C@]12COC(=O)N1NO2; Ea = 118 ± 4 kJ/mol, reaction energy -125 ± 4 kJ/mol
# CCC(=C=O)C=O
1. CCC1=COC1=O; Ea = 82 ± 1 kJ/mol, reaction energy 63 ± 1 kJ/mol
2. C=C.O=C=C=CO; Ea = 288 ± 1 kJ/mol, reaction energy 191 ± 1 kJ/mol
3. O=CC1(C=O)CC1; Ea = 292 ± 9 kJ/mol, reaction energy 41 ± 1 kJ/mol
4. CC=C(C=O)C=O; Ea = 307 ± 1 kJ/mol, reaction energy 17 ± 1 kJ/mol
5. C=C.O=CC#CO; Ea = 330 ± 1 kJ/mol, reaction energy 273 ± 1 kJ/mol
6. C=C.O=C=CC=O; Ea = 390 ± 1 kJ/mol, reaction energy 118 ± 1 kJ/mol
# CC(=O)CCSSCC1CO1
1. CC(=O)CCSSCCC=O; Ea = 253 ± 9 kJ/mol, reaction energy -94 ± 3 kJ/mol
2. CC(=O)CCSS/C=C\CO; Ea = 259 ± 3 kJ/mol, reaction energy -39 ± 3 kJ/mol
3. CC(=O)CCSS/C=C/CO; Ea = 259 ± 3 kJ/mol, reaction energy -45 ± 3 kJ/mol
4. C=CCS(=O)SCCC(C)=O; Ea = 296 ± 3 kJ/mol, reaction energy 8 ± 3 kJ/mol
5. C=C(O)CCSSCC1CO1; Ea = 296 ± 3 kJ/mol, reaction energy 52 ± 3 kJ/mol
6. CC(=O)CCSSCC1[CH-][OH+]1; Ea = 302 ± 3 kJ/mol, reaction energy 273 ± 3 kJ/mol
7. CC(=O)CC=S.SCC1CO1; Ea = 309 ± 3 kJ/mol, reaction energy 124 ± 3 kJ/mol
# C/C=C\OC=N.N=C/C=N\O
1. C/C=C\O[C@H](N)[C@@H](C=N)N=O; Ea = 131 ± 3 kJ/mol, reaction energy 26 ± 3 kJ/mol
2. C[C@H](COC=N)[C@@H](C=N)N=O; Ea = 170 ± 3 kJ/mol, reaction energy -27 ± 3 kJ/mol
# CSSCc1ccc(C)cc1
1. CS.Cc1ccc(C=S)cc1; Ea = 286 ± 3 kJ/mol, reaction energy 106 ± 3 kJ/mol
2. C=S.Cc1ccc(CS)cc1; Ea = 305 ± 3 kJ/mol, reaction energy 146 ± 3 kJ/mol
3. CC1=CCC2=CC1CSSC2; Ea = 352 ± 3 kJ/mol, reaction energy 142 ± 3 kJ/mol
# C=NCOCCl.FC(CS)CCl
1. FC(CCl)CSCNCOCCl; Ea = 153 ± 4 kJ/mol, reaction energy -87 ± 4 kJ/mol
2. CN(COCCl)SCC(F)CCl; Ea = 239 ± 9 kJ/mol, reaction energy -39 ± 4 kJ/mol
# C=C1ONCSC1(C)CBr
1. CC(=O)C(C)(CBr)SC=N; Ea = 131 ± 3 kJ/mol, reaction energy -184 ± 3 kJ/mol
2. C=C1ONCSCC1(C)Br; Ea = 234 ± 3 kJ/mol, reaction energy 1 ± 3 kJ/mol
3. C=NOC(=C)C(C)(S)CBr; Ea = 236 ± 3 kJ/mol, reaction energy 32 ± 3 kJ/mol
4. C=C1O[C@H](N)S[C@@]1(C)CBr; Ea = 293 ± 3 kJ/mol, reaction energy -175 ± 3 kJ/mol
# CSCSSCC(N)=O
1. CSCSSCC(=N)O; Ea = 207 ± 3 kJ/mol, reaction energy 57 ± 3 kJ/mol
2. CSSCSCC(N)=O; Ea = 226 ± 3 kJ/mol, reaction energy 5 ± 3 kJ/mol
3. CSCSS/C=C(\N)O; Ea = 251 ± 3 kJ/mol, reaction energy 73 ± 3 kJ/mol
4. CSCSSC=C=O.N; Ea = 310 ± 3 kJ/mol, reaction energy 154 ± 3 kJ/mol
5. CSCSSC.N=C=O; Ea = 375 ± 3 kJ/mol, reaction energy 71 ± 3 kJ/mol